Isomers by computed energy, eV (gas phase, no zero-point energy; best shapes found; machine-learned potential, ±0.02 eV)

CC1=NN(S)CON1 < CC1=[NH+]OCN([S-])N1 < [CH]N(S)/N=C(/C)NO
0.00, 0.95, 2.00

C=C(C)/C=C\C=C\COC < COCC/C=C1\C=C(C)C1 < C=C(C)C=C=CCCOC
0.00, 0.40, 0.48